Computed barriers and reaction energies (gas phase, no zero-point energy; reactants and products apart; closed-shell steps only; machine-learned potential)

C=C(F)[C:1]1([OH:2])C[S:3]1 → C=C(F)[C:1](C[SH:3])=[O:2] (rearrangement): broken C1–S3, O2–H4; formed S3–H4; barrier 29.0 ± 0.5 kcal/mol, ΔE = -9.3 ± 0.5 kcal/mol

O[C:2]1(C(F)=[CH2:1])C[S:3]1 → O[C:2]1=C(F)[CH2:1][S:3]C1 ([1,3] shift of a group): broken C2–S3; formed C1–S3; barrier 41.6 ± 2.1 kcal/mol, ΔE = -12.4 ± 0.5 kcal/mol

C=C(F)[C:1]1(O)[CH2:2][S:3]1 → C=C(F)/[C:1](O)=[CH:2]\[SH:3] (rearrangement): broken C1–S3, C2–H4; formed S3–H4; barrier 47.3 ± 0.5 kcal/mol, ΔE = 1.8 ± 0.5 kcal/mol

C=C(F)[C:1]1(O)S[CH2:2]1 → C=C(F)[C-:1](O)[S+]=[CH2:2] (ring opening): broken C1–C2; barrier 50.0 ± 2.1 kcal/mol, ΔE = 33.4 ± 0.5 kcal/mol

O[C:2]1(C(F)=[CH2:1])[CH2:3][S:4]1 → O/[C:2](=C(\F)[CH3:1])[CH:3]=[S:4] (rearrangement): broken C2–S4, C3–H5; formed C1–H5; barrier 59.2 ± 2.1 kcal/mol, ΔE = -9.6 ± 0.5 kcal/mol

N[C:4](C(O)Br)=[CH2:3].[BH2-]1C[NH+]1/[CH:1]=C\[OH:2] → N[CH:4](C(O)Br)[CH2:3][CH:1](C=[O:2])[NH+]1[BH2-]C1 (addition): broken O2–H5; formed C1–C3, H5–C4; barrier 33.9 ± 0.8 kcal/mol, ΔE = -28.6 ± 0.8 kcal/mol

NC(C(O)Br)=[CH2:2].O/[CH:1]=C\[NH+]1[BH2-]C1 → [NH2+]=C(C(O)Br)[CH2:2][CH:1](O)[CH-][NH+]1[BH2-]C1 (addition): formed C1–C2; barrier 36.6 ± 2.2 kcal/mol, ΔE = 32.7 ± 2.2 kcal/mol

CC(O)[NH:1]/C(=C(\O)F)[OH:2] → CC(O)[NH2+:1]/C(=C(\O)F)[O-:2] ([1,3] hydrogen shift): broken O2–H3; formed N1–H3; barrier 43.0 ± 0.7 kcal/mol, ΔE = 17.6 ± 0.6 kcal/mol

C[CH:1]([OH:2])[NH:3]/C(O)=C(\O)F → C[CH:1]=[O:2].O/C(F)=C(/O)[NH2:3] (loss of acetaldehyde): broken C1–N3, O2–H4; formed N3–H4; barrier 48.8 ± 0.6 kcal/mol, ΔE = 12.6 ± 0.6 kcal/mol

C[CH:1]([OH:2])[NH:3]/C(O)=C(\O)F → C/[CH:1]=[N:3]\C(O)=C(/O)F.[OH2:2] (loss of water): broken C1–O2, N3–H4; formed O2–H4; barrier 55.2 ± 0.6 kcal/mol, ΔE = 11.0 ± 0.6 kcal/mol

CC(O)N/C(O)=[C:1](\[OH:2])[F:3] → CC(O)NC(O)=[C:1]=[O:2].[FH:3] (loss of hydrogen fluoride): broken C1–F3, O2–H4; formed F3–H4; barrier 60.2 ± 0.6 kcal/mol, ΔE = 16.9 ± 0.6 kcal/mol

CC(O)N/[C:1](O)=C(/F)[OH:2] → C[C@@H](O)N[C@H:1](O)C(F)=[O:2] ([1,3] hydrogen shift): broken O2–H3; formed C1–H3; barrier 60.7 ± 0.6 kcal/mol, ΔE = -21.5 ± 0.6 kcal/mol

CCC(Cl)C(=[S:1])[PH:2]O → CCC(Cl)/C([SH:1])=[P:2]\O ([1,3] hydrogen shift): broken P2–H3; formed S1–H3; barrier 37.1 ± 0.6 kcal/mol, ΔE = -1.7 ± 0.6 kcal/mol

CCC(Cl)[C:1](=[S:2])[PH:3]O → CC[C@@H](Cl)[C@@H:1]1[S:2][P:3]1O (rearrangement): broken P3–H4; formed C1–H4, S2–P3; barrier 41.1 ± 2.1 kcal/mol, ΔE = -20.8 ± 0.6 kcal/mol

C[CH2:1][CH:2](C(=S)PO)[Cl:3] → C/[CH:1]=[CH:2]/C(=S)PO.[ClH:3] (loss of hydrogen chloride): broken C1–H4, C2–Cl3; formed Cl3–H4; barrier 62.3 ± 0.6 kcal/mol, ΔE = 14.2 ± 0.6 kcal/mol

CC[CH:1](Cl)C(PO)=[S:2] → CC/[C:1](Cl)=C(/PO)[SH:2] ([1,3] hydrogen shift): broken C1–H3; formed S2–H3; barrier 62.5 ± 0.6 kcal/mol, ΔE = 3.7 ± 0.6 kcal/mol

FC1(Br)C[CH:3]=C[N:2]1[OH:1] → F[C@@]1(Br)C[C@@H:3]([OH:1])C=[N:2]1 ([1,3] shift of a group): broken O1–N2; formed O1–C3; barrier 47.2 ± 2.1 kcal/mol, ΔE = -36.0 ± 0.6 kcal/mol

FC1(Br)C[CH:3]=C[N:2]1[OH:1] → F[C@@]1(Br)C[C@H:3]([OH:1])C=[N:2]1 ([1,3] shift of a group): broken O1–N2; formed O1–C3; barrier 49.5 ± 2.1 kcal/mol, ΔE = -36.2 ± 0.6 kcal/mol

FC1(Br)CC=C[N:2]1[OH:1] → FC1(Br)CC=C[NH+:2]1[O-:1] ([1,2] hydrogen shift): broken O1–H3; formed N2–H3; barrier 55.5 ± 0.6 kcal/mol, ΔE = 27.4 ± 0.6 kcal/mol

FC1(Br)C[CH:3]=[CH:2]N1[OH:1] → F[C@@]1(Br)C[CH2:3][C@H:2]2N1[O:1]2 (rearrangement): broken O1–H4; formed O1–C2, C3–H4; barrier 71.9 ± 0.6 kcal/mol, ΔE = 3.9 ± 0.6 kcal/mol

FC1(Br)CC=[CH:3][N:2]1[OH:1] → FC1(Br)CC=[C:3]=[N:2]1.[OH2:1] (loss of water): broken O1–N2, C3–H4; formed O1–H4; barrier 84.5 ± 0.6 kcal/mol, ΔE = 40.8 ± 2.1 kcal/mol

CO[CH:3]([OH:4])[S:5]C.O/C=C\[N:2]=C\[CH3:1] → CO[CH:3]=[O:4].C[SH:5].O/C=C\[NH:2]C=[CH2:1] (loss of methanethiol): broken C1–H6, C3–S5, O4–H7; formed N2–H7, H6–S5; barrier 18.3 ± 0.8 kcal/mol, ΔE = 7.8 ± 0.8 kcal/mol

C/[CH:1]=N/C=[CH:2]\O.CSC(O)[O:4][CH3:3] → CS[C@H](O)[O:4][C@H:1](C)/N=C\[C@H:2](O)[CH3:3] (two become one): broken C3–O4; formed C1–O4, C2–C3; barrier 79.2 ± 0.8 kcal/mol, ΔE = -19.7 ± 0.8 kcal/mol

C/C=N/[CH:1]=[CH:2]\O.COC(O)S[CH3:3] → C/C=N/[CH2:1][C@@H:2](O)[CH2:3]S[C@H](O)OC (addition): broken C3–H4; formed C1–H4, C2–C3; barrier 86.7 ± 0.9 kcal/mol, ΔE = -18.0 ± 0.8 kcal/mol